Lowest calculated barriers found (gas phase, no zero-point energy; reactants and products apart; closed-shell steps only)

Start: CSCN(C)C(=O)CN
  CSCN(C)C1(O)CN1   barrier 268 ± 3 kJ/mol, energy change +155 ± 3 kJ/mol
  CSC[NH+](C)C1([O-])CN1   barrier 287 ± 3 kJ/mol, energy change +242 ± 3 kJ/mol
  CSC[NH+](C)/C([O-])=C/N   barrier 314 ± 3 kJ/mol, energy change +177 ± 3 kJ/mol
  CN1CSCC1(O)CN   barrier 323 ± 3 kJ/mol, energy change +36 ± 3 kJ/mol
  C=S.CN(C)C(=O)CN   barrier 331 ± 3 kJ/mol, energy change +118 ± 3 kJ/mol

Start: CCC1=C2N=P2(O)C1
  CCC(C#N)CP=O   barrier 44 ± 2 kJ/mol, energy change -199 ± 2 kJ/mol
  CCC1(C#N)CP1O   barrier 65 ± 9 kJ/mol, energy change -191 ± 2 kJ/mol

Start: CCOC(C)(CC)C/C=C/Cl
  C/C=C(\C)OCC.C=CCCl   barrier 259 ± 3 kJ/mol, energy change +89 ± 3 kJ/mol
  C=C(CC)C/C=C/Cl.CCO   barrier 277 ± 3 kJ/mol, energy change +77 ± 3 kJ/mol
  C=C.CCC(C)(O)C/C=C/Cl   barrier 294 ± 3 kJ/mol, energy change +72 ± 3 kJ/mol
  C=C(C/C=C/Cl)OCC.CC   barrier 383 ± 9 kJ/mol, energy change +82 ± 3 kJ/mol
  CC.CCO/C(C)=C/C=C/Cl   barrier 453 ± 3 kJ/mol, energy change +61 ± 3 kJ/mol

Start: C=N[C@@H]([SiH3])[C@H](C)S[BH2-]C#[O+]
  C=N[C@@H]([SiH3])[C@H](C)SBC=O   barrier 102 ± 3 kJ/mol, energy change +16 ± 3 kJ/mol
  C=NC1[SiH2]C(=O)[BH2-][SH+]C1C   barrier 174 ± 3 kJ/mol, energy change +69 ± 3 kJ/mol
  C/N=C\[SiH3].C=CS[BH2-]C#[O+]   barrier 261 ± 3 kJ/mol, energy change +113 ± 3 kJ/mol
  CC1S[BH-](C#[O+])CNC1[SiH3]   barrier 303 ± 3 kJ/mol, energy change -74 ± 3 kJ/mol

Start: CC#CCC(N)C=N
  C=C=C(C)N/C=C\N   barrier 193 ± 2 kJ/mol, energy change +24 ± 2 kJ/mol
  C=C=CC.N=CC=N   barrier 209 ± 2 kJ/mol, energy change +99 ± 2 kJ/mol
  C/C=C1\CC(C=N)N1   barrier 338 ± 2 kJ/mol, energy change -21 ± 2 kJ/mol
  CC1=CCC(C=N)N1   barrier 349 ± 2 kJ/mol, energy change -108 ± 2 kJ/mol

Start: C1=NC2=C(CS2)O1.O=C1NC(F)O1
  O=C1OC(F)N1c1ncoc1CS   barrier 202 ± 4 kJ/mol, energy change -198 ± 4 kJ/mol
  O=C1N[C@@](F)([C@]23CSC2=NCO3)O1   barrier 219 ± 4 kJ/mol, energy change -98 ± 4 kJ/mol

Start: OCOC(O)(CF)CP
  C=O.O.O=C(CF)CP   barrier 155 ± 3 kJ/mol, energy change +95 ± 3 kJ/mol
  O=C(CF)CP.OCO   barrier 198 ± 3 kJ/mol, energy change +36 ± 3 kJ/mol
  C=O.OC(O)(CF)CP   barrier 212 ± 3 kJ/mol, energy change +59 ± 3 kJ/mol
  O/C(=C\F)CP.OCO   barrier 279 ± 3 kJ/mol, energy change +79 ± 3 kJ/mol
  O.OCO/C(=C/F)CP   barrier 299 ± 3 kJ/mol, energy change +95 ± 3 kJ/mol
  CF.O=C(CP)OCO   barrier 353 ± 3 kJ/mol, energy change -6 ± 3 kJ/mol

Start: CCC(C)C(C)(C)NC
  C.CCC(C)/C(C)=N/C   barrier 335 ± 9 kJ/mol, energy change +40 ± 3 kJ/mol
  CCCC.CN=C(C)C   barrier 413 ± 3 kJ/mol, energy change +52 ± 3 kJ/mol